Addition, calculated (electronic energies, gas phase; relative to the pair in contact; closed-shell steps only; from a machine-learned potential, ±0.5 kcal/mol)

reaction energy in kcal/mol
C#CCF.C=[NH2+]>>C=[NH+]C(=C)CF  -27
C#CC(F)(F)F.C=[O+]C>>C=[O+]C/C=C/C(F)(F)F  -33
C#CC=C.[Br-]>>[CH-]=CC(=C)Br  +50
C#COC(C)=O.C=C[O-]>>[CH-]=C(OC=C)OC(C)=O  -4
C#Cc1cccs1.C[S-]>>[CH-]=C(SC)c1cccs1  +5
C#CCCl.C=[NH2+]>>[NH3+]CC=C=CCl  -18
C#C[Si](C)(C)C.[CH2-]C#N>>C#C[N-]C(=C)[Si](C)(C)C  -1
C#CF.CC#[O+]>>C=C(F)CC#[O+]  -46
C#Cc1cccs1.[F-]>>[CH-]=C(F)c1cccs1  +7
C#CF.CC#[O+]>>C=C=[O+]/C=C/F  +2
C#CS(C)=O.C=C[O-]>>[CH-]=C(OC=C)S(C)=O  +3
C#CCCl.C[S-]>>CS/C=[C-]\CCl  +3
C#CB(O)O.[C-]#N>>N#CC=C=[B-](O)O  +7
C#CC(F)(F)F.[CH2-]C#N>>N#CC/C=[C-]\C(F)(F)F  -31
C#CS(C)(=O)=O.CC(=O)[O-]>>[CH-]=C(OC(C)=O)S(C)(=O)=O  +14
C#CC(F)(F)F.C=C[O-]>>C=CO/C=[C-]/C(F)(F)F  -3
C#COC.[F-]>>[CH-]=C(F)OC  +4
C#CSC.[NH4+]>>CS/C=C/[NH3+]  -21
C#CCC.[CH2-]C#N>>[CH-]=C(CC)CC#N  -6
C#CCC#C.[Cl-]>>C#CC/[C-]=C/Cl  +35
C#CF.[Br-]>>F/[C-]=C\Br  +18
C#Cc1ccccc1.C[O-]>>CO/C=[C-]\c1ccccc1  -13
C#CCF.C=[O+]C>>C[O+](C)C=C=CF  -1
C#CCCl.C[S-]>>[CH-]=C(CCl)SC  +8